Lowest calculated barriers found (gas phase, no zero-point energy; relative to separate molecules; products apart, ions in contact; closed-shell steps only)

**C=NC(=C(C)C)C(O)CC**
- CCC(O)C1=NCC1(C)C: activation energy 167 ± 3 kJ/mol, ΔE -10 ± 3 kJ/mol
- CCC1OCNC1=C(C)C: activation energy 241 ± 3 kJ/mol, ΔE -43 ± 3 kJ/mol
- C=N/C(=C/CC)C(=C)C.O: activation energy 286 ± 3 kJ/mol, ΔE 57 ± 3 kJ/mol
- CC(C)=C1C(O)CCN1C: activation energy 327 ± 9 kJ/mol, ΔE -40 ± 3 kJ/mol
- CCC1OCN=C1C(C)C: activation energy 369 ± 3 kJ/mol, ΔE -79 ± 3 kJ/mol

**FCO[C@]1(Cl)[C@@H]2ON21**
- O=C/N=C(\Cl)OCF: activation energy 56 ± 9 kJ/mol, ΔE -354 ± 2 kJ/mol

**CC1(F)NC12CCC2**
- CC1=NC12CCC2.F: activation energy 227 ± 2 kJ/mol, ΔE 81 ± 2 kJ/mol
- CC(N)(F)C1=CCC1: activation energy 274 ± 2 kJ/mol, ΔE -51 ± 2 kJ/mol
- CCCC1=NC1(C)F: activation energy 366 ± 2 kJ/mol, ΔE -17 ± 2 kJ/mol

**CCC(CC)/C(F)=C/Br**
- C=C.CC/C=C(/F)CBr: activation energy 262 ± 3 kJ/mol, ΔE 109 ± 3 kJ/mol
- CCC(=C=CBr)CC.F: activation energy 328 ± 3 kJ/mol, ΔE 96 ± 3 kJ/mol
- CC[C@H]1[C@H](C)[C@]1(F)CBr: activation energy 339 ± 9 kJ/mol, ΔE 21 ± 3 kJ/mol
- Br.CCC1CCC=C1F: activation energy 357 ± 3 kJ/mol, ΔE 11 ± 3 kJ/mol
- CCC(/C=C(\F)Br)CC: activation energy 464 ± 3 kJ/mol, ΔE 13 ± 3 kJ/mol

**C[C@]1(O)N=C[C@@H]1S**
- C/C(O)=N\C=C\S: activation energy 102 ± 2 kJ/mol, ΔE -69 ± 2 kJ/mol
- C/C(O)=N/C=C\S: activation energy 173 ± 2 kJ/mol, ΔE -73 ± 2 kJ/mol
- C[C@]1(O)N[C@@H]2S[C@@H]21: activation energy 247 ± 2 kJ/mol, ΔE 5 ± 2 kJ/mol
- C#N.C/C(O)=C\S: activation energy 259 ± 2 kJ/mol, ΔE 5 ± 2 kJ/mol
- CC(=O)C(S)C=N: activation energy 259 ± 2 kJ/mol, ΔE -65 ± 2 kJ/mol
- C=C1N=CC1S.O: activation energy 313 ± 2 kJ/mol, ΔE 86 ± 2 kJ/mol

**C=CC(=C)[C@H](N)[C@@H](C)CC**
- C/C=C1/C[C@]1(N)[C@@H](C)CC: activation energy 269 ± 9 kJ/mol, ΔE 61 ± 3 kJ/mol
- C=C[C@]1(C)C[C@@H](CC)[C@H]1N: activation energy 287 ± 9 kJ/mol, ΔE 15 ± 3 kJ/mol
- C=C1CCN[C@@H]1[C@@H](C)CC: activation energy 419 ± 3 kJ/mol, ΔE -44 ± 3 kJ/mol

**O=C(F)C1=NCCCCN1Cl**
- Cl.O=C(F)C1=NCCCC=N1: activation energy 199 ± 3 kJ/mol, ΔE -64 ± 3 kJ/mol
- C=CCCN/C(=N/Cl)C(=O)F: activation energy 250 ± 3 kJ/mol, ΔE 23 ± 3 kJ/mol
- O=C1N2CCCCN(Cl)C12F: activation energy 254 ± 3 kJ/mol, ΔE 111 ± 3 kJ/mol
- O=C(F)C1=NCCCN1CCl: activation energy 289 ± 4 kJ/mol, ΔE -133 ± 3 kJ/mol
- C1=NCCCCN=1.O=C(F)Cl: activation energy 305 ± 9 kJ/mol, ΔE 22 ± 3 kJ/mol
- CCC/C=N\C(=N\Cl)C(=O)F: activation energy 310 ± 3 kJ/mol, ΔE 24 ± 3 kJ/mol

**C/C=C(/Cl)CO.CSOCN**
- CCC(Cl)(CO)NCOSC: activation energy 267 ± 3 kJ/mol, ΔE -101 ± 3 kJ/mol

**C[C@H]1C[C@@H]1CC(C)(C)C**
- C=C(C)CCC(C)(C)C: activation energy 284 ± 8 kJ/mol, ΔE -26 ± 2 kJ/mol
- CC(C)=CCC(C)(C)C: activation energy 303 ± 9 kJ/mol, ΔE -36 ± 2 kJ/mol
- C/C=C(/C)CC(C)(C)C: activation energy 312 ± 9 kJ/mol, ΔE -29 ± 2 kJ/mol
- CCC/C=C/C(C)(C)C: activation energy 318 ± 8 kJ/mol, ΔE -24 ± 2 kJ/mol
- C=CC(C)CC(C)(C)C: activation energy 347 ± 8 kJ/mol, ΔE -7 ± 2 kJ/mol

**CS/C(S)=N\Cl.NC1=CC=NC1**
- CS/C([S-])=N\Cl.NC1=CC=[NH+]C1: activation energy -5 ± 4 kJ/mol, ΔE -28 ± 4 kJ/mol
- CS[C@](S)(NCl)[C@@H]1C=NCC1=N: activation energy 71 ± 4 kJ/mol, ΔE -44 ± 4 kJ/mol
- CS[C@](S)(NCl)[C@H]1C=NCC1=N: activation energy 102 ± 4 kJ/mol, ΔE -38 ± 4 kJ/mol
- NC1(CS/C(S)=N\Cl)C=CNC1: activation energy 223 ± 4 kJ/mol, ΔE -41 ± 4 kJ/mol

**C=CSC(C)(N)C=N**
- C/C(N)=C/NCC=S: activation energy 112 ± 2 kJ/mol, ΔE 26 ± 2 kJ/mol
- CC(=N)C=N.CC=S: activation energy 146 ± 2 kJ/mol, ΔE 63 ± 2 kJ/mol
- C/C(N)=C/N.C=C=S: activation energy 164 ± 2 kJ/mol, ΔE 98 ± 2 kJ/mol
- CC(N)=C=N.CC=S: activation energy 246 ± 2 kJ/mol, ΔE 140 ± 2 kJ/mol

**C=C/C=C/Cl.N=C1C=NC1=O**
- N=C1C=N[C@]12OCC=C[C@H]2Cl: activation energy 117 ± 3 kJ/mol, ΔE -78 ± 3 kJ/mol
- N=C1C(=O)N=C1C/C=C\CCl: activation energy 131 ± 3 kJ/mol, ΔE -118 ± 3 kJ/mol
- N=C1[C@H](N=C=O)CC=C[C@H]1Cl: activation energy 161 ± 9 kJ/mol, ΔE -278 ± 3 kJ/mol
- N=C1C2=N[C@H]1C[C@H](/C=C/Cl)O2: activation energy 183 ± 3 kJ/mol, ΔE 149 ± 3 kJ/mol